[R]C(C=C)NC=CBr ([3,3] sigmatropic shift): computed barriers against R (gas phase, electronic energies; lowest routes found; ±0.6 kcal/mol)

R = vinyl: C=CC(C=C)N/C=C/Br → C=C/C=C/CC(Br)C=N

R,barrier / kcal/mol,reaction energy / kcal/mol
2-furyl,28.6,-15.3
silyl,29.6,-14.4
acetyl,35.1,-10.9
H,36.8,-7.4
vinyl,37.4,-16.1